Computed reactions, easiest found (gas phase, no zero-point energy; relative to separate molecules; from a machine-learned potential, ±3 kJ/mol)

# N.N#C/C=C\CO

| product | barrier (kJ/mol) | reaction energy (kJ/mol) |
|---|---|---|
| N=C(N)/C=C\CO | 219 | -45 |


# C=[N+](C)[O-].N#C/C=C\Br

| product | barrier (kJ/mol) | reaction energy (kJ/mol) |
|---|---|---|
| CN1CN=C(/C=C\Br)O1 | 57 | -96 |


# C=CC(=C)C.CC(=O)N/C=C\C#N

| product | barrier (kJ/mol) | reaction energy (kJ/mol) |
|---|---|---|
| CC(=O)N[C@H]1CC(C)=CC[C@H]1C#N | 107 | -159 |